Computed reactions and their energies (gas phase, no zero-point energy; relative to separate molecules; products apart, ions in contact; closed-shell steps only; from a machine-learned potential)

CCNSCCN
  CCN.NCC=S   energy change 14.3 ± 0.5 kcal/mol
  C=CSNCC.N   energy change 14.3 ± 0.5 kcal/mol  (loss of ammonia)

---

C/C(O)=C\CNS
  CC(=O)CCNS   energy change -10.8 ± 0.5 kcal/mol  ([1,3] hydrogen shift)
  C[C@H](O)[C@@H]1CNS1   energy change 5.0 ± 0.5 kcal/mol

---

CSCC1(S)CC1=N
  C=C(N)C(=S)CSC   energy change -25.1 ± 0.6 kcal/mol
  CSCC(=S)C(C)=N   energy change -25.4 ± 0.6 kcal/mol
  C=C=N.CSC[C]S   energy change 56.0 ± 0.6 kcal/mol  (retro-[2+1] cycloaddition)
  CSCC(C)(S)C#N   energy change -35.7 ± 0.6 kcal/mol

---

C=CC([O-])(CF)OC
  C=CC(O)([CH-]F)OC   energy change 34.6 ± 0.6 kcal/mol  ([1,3] hydrogen shift)
  C=CC(=O)COC.[F-]   energy change -6.9 ± 0.6 kcal/mol  (loss of fluoride)
  [O-]/C(=C\CCO)CF   energy change -25.5 ± 0.6 kcal/mol
  CO[C@]1([CH-]F)O[C@H]1C   energy change 48.3 ± 0.6 kcal/mol

---

FC1=C(F)C1.N=C1CC(O)O1
  O[C@H]1C[C@H](N[C@@]2(F)C=C2F)O1   energy change -21.8 ± 0.8 kcal/mol  (addition)
  N[C@]1([C@]2(F)C=C2F)C[C@H](O)O1   energy change -31.7 ± 0.8 kcal/mol  (addition)
  N=C1C[C@H](O[C@@]2(F)C[C@@H]2F)O1   energy change -53.3 ± 0.8 kcal/mol  (addition)
  N=C1C[C@H](O[C@]2(F)C[C@H]2F)O1   energy change -52.3 ± 0.8 kcal/mol  (addition)

---

COC1CCCC(=S)C1=O
  C=[O+]C1CCCC([S-])=C1O   energy change 41.4 ± 2.1 kcal/mol  ([1,5] hydrogen shift)
  SC1=C2OCOC2CCC1   energy change -7.0 ± 0.7 kcal/mol
  COC1CCC=C(S)C1=O   energy change -6.3 ± 0.7 kcal/mol  ([1,3] hydrogen shift)
  COC1=C(O)C(=S)CCC1   energy change -9.2 ± 0.7 kcal/mol  ([1,3] hydrogen shift)
  C.O=C1CCCC(=S)C1=O   energy change 4.0 ± 0.7 kcal/mol  (loss of methane)

---

CS/C(C)=C(\C#CCBr)ON
  CC(=S)C(=C=C(C)CBr)ON   energy change -9.7 ± 0.8 kcal/mol  ([1,5] shift of a group)

---

C=C(Cl)/C(BO)=C\C
  C=C(Cl)/C(=B\O)CC   energy change 26.4 ± 0.6 kcal/mol  ([1,3] hydrogen shift)

---

C=C=NC(C)=N.CC/C(F)=C\Cl
  C=C1N=C(C)N[C@H](Cl)[C@]1(F)CC   energy change -56.5 ± 0.8 kcal/mol  ([4+2] cycloaddition)
  C=C(/N=C(/C)N)/C(Cl)=C(\F)CC   energy change -36.2 ± 0.8 kcal/mol  (addition)

---

O[C@H]1O[C@H]2CP1C2=S
  C=P1=C([S-])C=[O+]C1O   energy change 31.9 ± 2.1 kcal/mol  (ring opening)
  O=CP1CC(O)C1=S   energy change -3.4 ± 0.6 kcal/mol
  O/C=[O+]\C1CP=C1[S-]   energy change 21.0 ± 0.6 kcal/mol  (ring opening)
  O=COC1CPC1=S   energy change -11.6 ± 0.6 kcal/mol
  OC1=PCC(C=S)O1   energy change -9.3 ± 0.6 kcal/mol

---

O=C=C1CCC1(F)C(=S)Cl
  O=C(F)C1=C(C(=S)Cl)CC1   energy change -18.6 ± 0.7 kcal/mol  ([1,3] shift of a group)
  O=C=C1CC[C@]2(Cl)S[C@]12F   energy change -16.3 ± 0.7 kcal/mol
  O=C1SC(Cl)=C(F)C12CC2   energy change -24.3 ± 0.7 kcal/mol
  O=C1S[C@H](Cl)[C@@]2(F)CC=C12   energy change -11.4 ± 0.7 kcal/mol
  F.O=C=C1CC=C1C(=S)Cl   energy change 11.6 ± 0.7 kcal/mol  (loss of hydrogen fluoride)
  O=C1C2=CC[C@]2(F)[C@@]1(S)Cl   energy change 32.1 ± 0.7 kcal/mol
  O=CC1=CCC1(F)C(=S)Cl   energy change 2.5 ± 0.7 kcal/mol  ([1,3] hydrogen shift)
  O=C=C(CCCl)C(F)=C=S   energy change 6.1 ± 0.7 kcal/mol

---

CNC#CCOC(F)Cl
  C=C=CNC.O=C(F)Cl   energy change -5.4 ± 0.7 kcal/mol
  CN=C=C=COC(F)Cl.[H][H]   energy change 34.9 ± 0.7 kcal/mol  (loss of hydrogen)